Computed reactions and their energies (electronic energies, gas phase; reactants and products apart; closed-shell steps only; from a machine-learned potential, ±0.6 kcal/mol)

C/N=C1\N[C@H](O)[C@@H]1N
→ C/N=C(/[CH-][NH3+])NC=O: ΔE = 36.2 kcal/mol
→ C/N=C(\N)C(N)C=O: ΔE = -11.5 kcal/mol
→ C/N=C1\N=CC1N.O: ΔE = 25.2 kcal/mol  (loss of water)
→ O.[CH]N/C(C=N)=N\C: ΔE = 59.5 kcal/mol  (loss of water)
→ C/N=C(\O)C(N)C=N: ΔE = -4.5 kcal/mol

CN1OC(=O)O1.NCON=C=O
→ CN1OC(O)(NCON=C=O)O1: ΔE = 6.7 kcal/mol  (addition)

CC/C=C/CC(C)=S
→ CC[C@H]1C=C[C@@H](C)S1: ΔE = -15.6 kcal/mol
→ CC/C=C/C=C(/C)S: ΔE = -2.3 kcal/mol  ([1,3] hydrogen shift)
→ C=C1CC(CCC)S1: ΔE = 0.0 kcal/mol
→ C=C(S)C/C=C/CC: ΔE = 4.6 kcal/mol  ([1,3] hydrogen shift)
→ C=C=S.C=CCCC: ΔE = 30.6 kcal/mol

CNC#CB(C)N
→ CN=C=C=[B-](C)[NH3+]: ΔE = 36.8 kcal/mol  ([1,5] hydrogen shift)
→ C[NH+]=C=C[B-](C)=N: ΔE = 50.6 kcal/mol  ([1,3] hydrogen shift)
→ CN=C=CB(C)N: ΔE = -11.5 kcal/mol

CC1(CCl)NCNS1
→ CC1(Cl)CSNCN1: ΔE = -6.3 kcal/mol
→ C/C(CCl)=N\CNS: ΔE = 13.3 kcal/mol
→ C/C(CCl)=N/CNS: ΔE = 14.9 kcal/mol
→ C=NSC(C)(N)CCl: ΔE = 7.8 kcal/mol
→ C=NC(C)(CCl)SN: ΔE = 13.2 kcal/mol
→ CCC1=NCNS1.Cl: ΔE = 4.8 kcal/mol  (loss of hydrogen chloride)
→ C=C(CCl)NCNS: ΔE = 16.7 kcal/mol
→ C=C(CCl)SNCN: ΔE = 15.0 kcal/mol

C#CC(S)SN.NC1(CO)CN1
→ NS[C@H](S)C1=CC[C@](N)(CO)N1: ΔE = -67.5 kcal/mol
→ C=C([C@H](S)SN)N1C[C@@]1(N)CO: ΔE = -38.5 kcal/mol  (addition)

C=C=CC#CS.CCOC1C=C1
→ C=C=CC(=C=S)[C@H]1C[C@H]1OCC: ΔE = -63.4 kcal/mol  (addition)

COC(C)C(=C=NN)CO
→ CO[C@H](C)[C@H](C#[N+][NH-])CO: ΔE = 10.1 kcal/mol  ([1,4] hydrogen shift)
→ C=O.COC(C)C=C=NN: ΔE = 21.3 kcal/mol  (loss of formaldehyde)